Substituent effects on [R]CN with ozone (hydrogen transfer between molecules), computed (electronic energies, gas phase; relative to separate molecules; products in contact; lowest routes found; ±2 kcal/mol)

R = oxiranyl: NCC1CO1.O=[O+][O-] → [NH2+]=CC1CO1.[O-]OO

| R | barrier (kcal/mol) | reaction energy (kcal/mol) |
|---|---|---|
| 4-aminophenyl | 12.8 | -3.0 |
| allyl | 13.5 | +6.2 |
| H | 15.3 | +6.9 |
| propynyl | 16.0 | -2.1 |
| phenyl | 16.3 | -4.6 |
| oxiranyl | 16.7 | +3.7 |
| chloromethyl | 17.7 | +7.3 |
| difluoromethyl | 18.9 | +10.0 |
| acetamido | 19.6 | +8.9 |